Computed barriers for different R in [R]CC(O)(C#CC)OC (loss of methanol) (electronic energies, gas phase; products apart; lowest routes found; machine-learned potential)

R = carboxy: CC#CC(O)(CC(=O)O)OC → CC#CC(=O)CC(=O)O.CO

R,barrier / kcal/mol,reaction energy / kcal/mol
difluoromethyl,43.6 ± 0.8,8.9 ± 0.8
hydroxy,51.9 ± 0.4,8.5 ± 0.4
H,43.1 ± 0.3,9.1 ± 0.3
carboxy,48.4 ± 0.5,13.6 ± 0.4
methylsulfinyl,46.6 ± 0.8,13.0 ± 0.8